Calculated barriers (gas phase, no zero-point energy; relative to separate molecules; ±0.7 kcal/mol)

C1=C(C2CO2)CC1.CNC

| product | barrier (kcal/mol) | kind |
|---|---|---|
| CN(C)C1(C2CO2)CCC1 | 43.9 | addition |
| CN(C)[C@@H]1CC[C@H]1[C@H]1CO1 | 46.7 | addition |